Calculated reactions (gas phase, electronic energies; relative to separate molecules; closed-shell steps only; from a machine-learned potential, ±0.6 kcal/mol)

CN=[C:1]=[S:2].CP(C)[CH3:3] → C/N=[C:1](/[SH:2])[CH2:3]P(C)C (addition): broken C3–H4; formed C1–C3, S2–H4; activation energy 75.4 kcal/mol

CP(C)[CH3:3].C[N:1]=[C:2]=S → CP(C)[CH2:3][C:2](=S)[NH:1]C (addition): broken C3–H4; formed N1–H4, C2–C3; activation energy 76.1 kcal/mol

C[N:1]=[C:2]=S.C[P:3](C)[CH3:4] → C[N:1]([C:2](=S)[CH3:4])[P:3](C)C (two become one): broken P3–C4; formed N1–P3, C2–C4; activation energy 78.8 kcal/mol

C[P:2](C)[CH3:3].S=C=N[CH3:1] → C[P:2](C)[CH2:1]N=C=S.[CH4:3] (exchange): broken C1–H4, P2–C3; formed C1–P2, H4–C3; activation energy 96.7 kcal/mol

C[C@@:1]12C=C(C=O)[C@:2]1(N)C2 → C[C:1]1=CC(C=O)=[C:2](N)C1 (ring opening): broken C1–C2; activation energy 14.8 kcal/mol

C[C@@]12C=[C:1](C=[O:2])[C@:3]1([NH2:4])C2 → CC1(C=[C:1]=C[OH:2])C[C:3]1=[NH:4] (rearrangement): broken C1–C3, N4–H5; formed O2–H5; activation energy 48.5 kcal/mol

C[C@@:1]12[CH:2]=C(C=O)[C@:3]1(N)[CH2:4]2 → C[C:1]1=[CH:4][C:3](N)=C(C=O)[CH2:2]1 (rearrangement): broken C1–C3, C4–H5; formed C2–H5; activation energy 70.7 kcal/mol